Isomers by computed energy, kcal/mol (gas phase, no zero-point energy; best shapes found; ±0.7 kcal/mol)

CN[C@@H]1N=CC[C@]1(C)P(C)C < C/N=C/C(C)(CC=N)P(C)C < C/N=C\N=C/CC(C)P(C)C < C/N=C\C(C)(CC=N)P(C)C < CNC1=[NH+][CH-]CC1(C)P(C)C
0.0, 9.2, 13.9, 17.7, 39.0

C/N=C1/CCC(=O)[Si]1(C)O < C[N+]1=CCCC(=O)[Si]1(C)[O-] < C=C/C(=N/C)[Si](C)(O)C=O < C/[NH+]=C1/CCC(=O)[Si]1(C)[O-]
0.0, 0.5, 21.0, 21.3

C[C@@]1(F)CCO[C@H](CS)C1 < C[C@@]1(F)CCO[C@H](S)CC1 < C[C@@]1(F)CCOC[C@H](S)C1 < C=C[C@@](C)(F)C[C@H](O)CS < CC(F)(/C=C\CS)CCO
0.0, 2.6, 8.2, 14.2, 17.9

NN=C=C(SS)C(=O)O < O=C(O)C1=C([S-])N(S)[NH2+]1 < N[N+](S)=C=C([S-])C(=O)O < N/[N+](S)=C1/SC1C(=O)[O-] < NN(S)C1=C(C(=O)O)S1 < [NH3+]N([S-])C1=C(C(=O)O)S1
0.0, 25.6, 33.9, 38.6, 40.2, 56.9

CC[C@@H]1C(=O)NC(=O)[C@H]1CC#N < CC[C@@H]1C(O)=NC(=O)[C@H]1CC#N < CC[C@@H]1C(=O)N=C(O)[C@H]1CC#N < CCC(CCC#N)C(=O)N=C=O < CCCC(CC#N)C(=O)N=C=O < CCC1=C(O)NC(=O)C1CC#N < CCC(C(N)=O)C(=C=O)CC#N < CC[C@@]12N[C]C[C@@H]1C(=O)NC2=O
0.0, 15.8, 17.3, 19.0, 19.3, 23.4, 34.3, 35.7

O=C[C@@H]1C(=O)NC(=O)[C@H]1Br < O=C[C@@H]1C(O)=NC(=O)[C@H]1Br < O=C=NC(=O)C(C=O)CBr
0.0, 17.1, 17.6

BC(=N)/C(C)=C/C < BC1=C(C)C(C)N1 < B[C@@]1(C)C=N[C@H]1C < [BH2-]=C1[NH+]=C(C)C1C
0.0, 9.2, 12.9, 19.8

CC(C)(C)[C@@H]1C(=O)NC(=O)[C@@H]1C1CC1 < CC(C)(C)[C@@H]1C(=O)N=C(O)[C@@H]1C1CC1 < CC(C)(C)[C@@H]1C(O)=NC(=O)[C@@H]1C1CC1
0.0, 16.3, 16.8

NC(=O)[C@H]1CNC(=O)[C@H]1S < NC[C@@H]1C(=O)NC(=O)[C@H]1S < NC[C@@H]1C(=O)N=C(O)[C@H]1S < O=C1N[C@]2(O)NC[C@H]1[C@@H]2S < NCC1=C(O)NC(=O)C1S < NCC1C(=O)NC(O)=C1S < NCCC(=O)NC(=O)C=S < NC[C@H]1[C@@H]2S[C@@]1(O)NC2=O
0.0, 2.5, 19.2, 19.6, 20.0, 20.6, 27.9, 38.3

CCC1(Cl)CCC/C1=C(\C)N < CC[C@@]1(Cl)C(C)=C(C)N[C@H]1C < C=C[C@@](Cl)(CC)[C@@H](C)C(C)=N < C=CC(Cl)(CC)/C(C)=C(/C)N
0.0, 1.9, 20.0, 24.1